Loss of hydrogen fluoride: 15 computed examples (electronic energies, gas phase; products apart; closed-shell steps only; machine-learned potential)

(reaction energy, barrier; kJ/mol)
- CCC(F)/C(Cl)=C\F → C/C=C\C(Cl)=C/F.F: +54 ± 2, 279 ± 2
- C[Si@@H]1CSC[C@H](F)C1 → C[SiH]1CC=CSC1.F: +62 ± 2, 252 ± 2
- C[BH-](C)N(C#[NH+])CCF → C=CN(C#[NH+])[BH-](C)C.F: +59 ± 3, 281 ± 3
- C[C@@]1(F)CCN=N[C@H]1Cl → CC1=CCN=NC1Cl.F: +50 ± 3, 248 ± 3
- CCC(N)(F)S → CCC(N)=S.F: +2 ± 2, 125 ± 2
- C/C=C(\S)C(F)(P)CC → C/C=C(\S)C(=P)CC.F: +37 ± 3, 209 ± 3
- C=C(F)[C@@H]1O[C@@H]1C → C#C[C@@H]1O[C@@H]1C.F: +117 ± 2, 327 ± 2
- CC(C)(F)C(C)(O)S → C=C(C)C(C)(O)S.F: +73 ± 2, 252 ± 2
- C=C/C(=N/C=S)NF → C=CC(=N)N=C=S.F: -246 ± 2, 178 ± 9
- OC1=NOCC(F)C1 → F.OC1=NOCC=C1: +54 ± 2, 250 ± 2
- C=C=CC(F)C(=O)OC → C=C=C=CC(=O)OC.F: +64 ± 3, 313 ± 3
- FC(F)C1=CN1 → F.F/C=C1C=N\1: -12 ± 2, 207 ± 2
- CC/N=C/C(C)(F)N=O → CCN=C=C(C)N=O.F: +54 ± 3, 298 ± 3
- C/C(=C\CN)C(F)(S)C=C=S → C/C(=C\CN)C(=S)C=C=S.F: +2 ± 3, 163 ± 3
- CC1(F)C=CC=C1Cl → C=C1C=CC=C1Cl.F: +28 ± 2, 254 ± 2